Calculated reactions (gas phase, no zero-point energy; relative to separate molecules; closed-shell steps only)

From C#CCCSSCC(=O)OC
* C#CCCS(=S)CC(=O)OC, activation energy 237 ± 9 kJ/mol  ([1,2] shift of a group)
* C#CCCSC(=O)OC.C=S, activation energy 301 ± 3 kJ/mol
* C#CCC=S.COC(=O)CS, activation energy 314 ± 3 kJ/mol
* C#CCCSSC[C]O.C=O, activation energy 449 ± 3 kJ/mol  (loss of formaldehyde)

---

From N=NCC(=O)F.O=c1[nH]c(F)no1
* O=C(F)/C=N/NC1(F)NOC(=O)N1, activation energy 164 ± 4 kJ/mol  (addition)

---

From C=CC(=C)C=N.NOCCCl
* C/C=C(/C=N)CC(Cl)CON, activation energy 215 ± 9 kJ/mol  (addition)
* C=C(C=N)CCNOCCCl, activation energy 222 ± 3 kJ/mol  (addition)
* C/C=C(\C=N)CNOCCCl, activation energy 242 ± 4 kJ/mol  (addition)

---

From CC1=C2O[C@H](C[C@@]2(C)Br)[C@H]1Cl
* C[C@]12C(=O)[C@](C)(Br)C[C@H]1[C@H]2Cl, activation energy 160 ± 9 kJ/mol  ([1,3] shift of a group)

---

From NO/C(C=C=O)=C1/NO[SiH2]1
* NOC1=C2[SiH2]O[NH+]2C([O-])=C1, activation energy 12 ± 3 kJ/mol  (ring closure (ring of 5))

---

From CS[C@]1([C@H](C)Cl)C=C(Br)C1
* C=C(Br)/C=C(/SC)C(C)Cl, activation energy 124 ± 3 kJ/mol  (ring opening)
* C=S.C[C@H](Cl)C1=C[C@@H](Br)C1, activation energy 189 ± 3 kJ/mol
* C=CC1(SC)C=C(Br)C1.Cl, activation energy 242 ± 3 kJ/mol  (loss of hydrogen chloride)
* C=CCl.CSC1=CC(Br)C1, activation energy 278 ± 3 kJ/mol
* CC(Cl)C1=CC(Br)=C1.CS, activation energy 298 ± 3 kJ/mol  (loss of methanethiol)

---

From CSSCC(C)(C)C
* C=S.CC(C)(C)CS, activation energy 295 ± 2 kJ/mol
* CC(C)(C)C=S.CS, activation energy 296 ± 2 kJ/mol  (loss of methanethiol)
* CSCSC(C)(C)C, activation energy 395 ± 2 kJ/mol

---

From CCO[C@H](C)O[C@]([SiH3])(S)CN
* CCOC(C)O.NCC([SiH3])=S, activation energy 164 ± 3 kJ/mol
* CCOC(C)OC([SiH3])=S.CN, activation energy 397 ± 3 kJ/mol  (loss of methylamine)